Isomers by computed energy, kcal/mol (gas phase, electronic energies; best shapes found; ±0.6 kcal/mol)

isomer,energy
C=C=C1C=NC(C)(C)C1,0.0
C=C/C(C=N)=C\C(=C)C,5.5
C#C/C(C=C(C)C)=C\N,14.8
C=C=C(C=N)C=C(C)C,15.4
C=C(C)C1C(C)=C1C=N,32.4

isomer,energy
O=C(O)C[C@H]1CC[C@H]1c1cccs1,0.0
O=C(O)C/C=C/C/C=C1\CC=CS1,16.9
O=C(O)C[C@H]1CC[C@H]1C=C=CC=S,46.9